Calculated reactions, lowest barriers found (electronic energies, gas phase; reactants and products apart; closed-shell steps only)

**C=C1NCN1C.NCOC1=NC1**

| product | barrier (kJ/mol) | reaction energy (kJ/mol) |
|---|---|---|
| CN1CN=C1CC1(OCN)CN1 | 63 ± 4 | -140 ± 4 |
| CN1CN=C1CN1CC1OCN | 176 ± 4 | -94 ± 4 |

---

**CCCC(S)(C[SiH3])OC**

| product | barrier (kJ/mol) | reaction energy (kJ/mol) |
|---|---|---|
| CCCC(=S)C[SiH3].CO | 170 ± 3 | 48 ± 3 |
| CCC/C(=C/[SiH3])OC.S | 202 ± 3 | 74 ± 3 |
| CCC/C(S)=C/[SiH3].CO | 260 ± 3 | 65 ± 3 |
| CCCC(=S)OC.C[SiH3] | 301 ± 3 | 13 ± 3 |
| CCCC(C)(OC)S[SiH3] | 306 ± 3 | -63 ± 3 |
| CCC.COC(=S)C[SiH3] | 322 ± 3 | 16 ± 3 |

---

**C=C(N)C(O)=S.N=C(O)C(=O)S**

| product | barrier (kJ/mol) | reaction energy (kJ/mol) |
|---|---|---|
| CC(N)(OC(=S)C(=N)O)C(O)=S | 55 ± 4 | -34 ± 4 |
| C=C(N)C(O)=S.NC(=O)C(=O)S | 63 ± 4 | -64 ± 4 |
| CC(N)(NC(=O)C(=O)S)C(O)=S | 67 ± 4 | -139 ± 4 |
| NC1=C(O)SNC(O)(C(=O)S)C1 | 97 ± 4 | -5 ± 4 |
| C=C(N)C(O)(S)SC(=O)C(=N)O | 148 ± 4 | 0 ± 4 |

---

**CCC(S)(Cl)CCPO**

| product | barrier (kJ/mol) | reaction energy (kJ/mol) |
|---|---|---|
| CCC(=S)CCPO.Cl | 177 ± 3 | 55 ± 3 |
| CC[C-](CCPO)[SH+]Cl | 178 ± 3 | 130 ± 3 |
| C/C=C(/S)CCPO.Cl | 193 ± 3 | 65 ± 3 |
| CCC(Cl)(CC)SPO | 270 ± 3 | -60 ± 3 |
| CC(S)(CCl)CCPO | 290 ± 3 | -5 ± 3 |
| CCC(=S)Cl.CCPO | 328 ± 3 | 74 ± 3 |
| CC.OPCCC(=S)Cl | 329 ± 3 | 76 ± 3 |
| CCC(Cl)(CS)CPO | 379 ± 3 | -8 ± 3 |

---

**Oc1ccc2nc1CC2**

| product | barrier (kJ/mol) | reaction energy (kJ/mol) |
|---|---|---|
| Oc1ccn2c1CC[C]2 | 51 ± 9 | -240 ± 3 |
| OC1=C[C@@H]2C3=[NH+][C-]1C[C@@H]32 | 263 ± 9 | 6 ± 3 |
| OC1=CCC2=NC1=CC2 | 272 ± 9 | 52 ± 3 |

---

**CCCSC1CC=NN1**

| product | barrier (kJ/mol) | reaction energy (kJ/mol) |
|---|---|---|
| C1=NN=CC1.CCCS | 209 ± 3 | 75 ± 3 |
| CCCSC1CC=[NH+][N-]1 | 270 ± 3 | 94 ± 3 |
| CCC[NH+]1N=CCC1[S-] | 281 ± 3 | 84 ± 3 |